[1,2] shift of a group, calculated barrier and reaction energy (electronic energies, gas phase)

(barrier, reaction energy; kcal/mol)
COC1(N)COOS1 | COC1(N)COS1=O | 7.0 ± 0.6 | -51.0 ± 0.6
CC(C)C1=CC([O-])(F)OC1=O | CC(C)C1=C([O-])OC(=O)C1F | 10.6 ± 0.8 | +3.9 ± 0.8
C[C@@]1(N=S)CS[C@@]1(O)NOCl | CC1(N=S)CSC1(O)[NH+]([O-])Cl | 19.6 ± 2.1 | -7.7 ± 2.1
ClC1(Br)CCCS1 | Cl[C-]1CCC[S+]1Br | 31.4 ± 0.6 | +19.1 ± 0.5
CO/C=C(\[O-])OC | COC(=O)C(C)[O-] | 32.6 ± 2.0 | -17.6 ± 0.3
C/N=C1\C[C@@H](N=O)[C@H]1Cl | C/N=C1\CC=[N+]([O-])C1Cl | 37.9 ± 0.7 | -23.2 ± 0.6
C=C=NC(F)P(N)C=N | C=C=NC=P(N)(F)C=N | 44.7 ± 0.7 | -7.8 ± 0.6
C[C@@]12N[C@H](N=N)[C@@H]1S2 | C[C@@]12NC=[N+]([NH-])[C@@H]1S2 | 50.7 ± 2.1 | -2.8 ± 0.6
C=CC1(C)NCC1=S | C=CC1(C)[C]SCN1 | 53.7 ± 2.1 | +20.6 ± 0.6